Calculated reaction energies (electronic energies, gas phase; relative to separate molecules; ±0.04 eV)

product, reaction energy (eV)

O=C(F)N1CS1.SC1=NOCC1
OC(F)(N1CS1)N1OCCC1=S	-0.22  (addition)
OC(F)(SC1=NOCC1)N1CS1	-0.20  (addition)
O[C@](F)([C@@H]1CC(S)=NO1)N1CS1	-0.50  (addition)

C[Si](C)(C)C1C=CCOO1
C[Si](C)(C)O/C=C\CC=O	-3.59
C[Si](C)(C)OC/C=C\C=O	-3.44